Computed barriers and reaction energies (gas phase, electronic energies; products apart; ±2 kJ/mol)

C[C@@H]([C@@H]1CN1O)[O:1][CH2:2][OH:3]>>C[C@@H]([C@@H]1CN1O)[OH:1].[CH2:2]=[O:3]
broken O1–C2, O3–H4; formed O1–H4
ΔE 68 kJ/mol, barrier 199 kJ/mol

N[CH:1]1[SiH2:2]CSC[N:3]1[NH2:4]>>N/[CH:1]=[N:3]/CSC[SiH2:2][NH2:4]
broken C1–Si2, N3–N4; formed Si2–N4
ΔE -162 kJ/mol, barrier 190 kJ/mol

NC1[SiH2:1]CSC[N:2]1N>>NC1[SiH-:1]CSC[NH+:2]1N
broken Si1–H3; formed N2–H3
ΔE 173 kJ/mol, barrier 251 kJ/mol

N[N:3]1CSC[SiH2][CH:2]1[NH2:1]>>N[NH:3]CSC[SiH2][CH:2]=[NH:1]
broken N1–H4, C2–N3; formed N3–H4
ΔE 73 kJ/mol, barrier 272 kJ/mol

NC1[SiH2]CS[CH2:1]N1[NH2:2]>>NC1[SiH2]CS[CH-:1]N1[NH3+:2]
broken C1–H3; formed N2–H3
ΔE 260 kJ/mol, barrier 278 kJ/mol

NC1[SiH2]C[S:1][CH2:2][N:3]1[NH2:4]>>NC1[SiH2]C[S:1][N:3]1[CH2:2][NH2:4]
broken S1–C2, N3–N4; formed S1–N3, C2–N4
ΔE -24 kJ/mol, barrier 315 kJ/mol

NC1[SiH2]CS[CH2:1][N:2]1N>>NC1[SiH2]CS[CH-:1][NH+:2]1N
broken C1–H3; formed N2–H3
ΔE 189 kJ/mol, barrier 345 kJ/mol

C=N[C:1](Cl)([Cl:2])[CH:3](C)N>>C=N/[C:1](Cl)=[C:3](\C)N.[ClH:2]
broken C1–Cl2, C3–H4; formed Cl2–H4
ΔE 19 kJ/mol, barrier 169 kJ/mol

C[CH:3]([C:2](Cl)(Cl)N=[CH2:1])[NH2:4]>>C[CH:3]=[NH:4].Cl[C:2](Cl)=N[CH3:1]
broken C2–C3, N4–H5; formed C1–H5
ΔE 75 kJ/mol, barrier 205 kJ/mol

N[CH:3]([C:2](Cl)(Cl)N=[CH2:1])[CH3:4]>>Cl[C:2](Cl)=N[CH3:1].N[CH:3]=[CH2:4]
broken C2–C3, C4–H5; formed C1–H5
ΔE 88 kJ/mol, barrier 216 kJ/mol

C=N[C:1](Cl)([Cl:2])[CH:3](N)[CH3:4]>>C=N[C@:1](Cl)([C@H:3](N)[Cl:2])[CH3:4]
broken C1–Cl2, C3–C4; formed C1–C4, Cl2–C3
ΔE -30 kJ/mol, barrier 259 kJ/mol